Isomers, calculated energies in kcal/mol (gas phase, electronic energies; best shapes found; from a machine-learned potential, ±0.5 kcal/mol)

C=CC1(OC)C=C(C)CC1=O < C=C1CC(=O)[C@]2(OC)[C@H](C)[C@H]12 < C=CC1C(=C)CC(O)=C1OC
0.0, 5.3, 13.6

C/C(S)=C(/C)C#N < C[C@@H]1S[C@]1(C)C#N < CC1(C#N)CCS1 < C=C(C#N)C(C)S < CC(C)(C#N)C=S < C=CC(C)(S)C#N < C=CSC(C)=C=N
0.0, 2.6, 5.8, 6.8, 7.3, 10.2, 34.6

CC1C=CP(C)OC1 < CCC1=POCC1C < C[C@@H]1COP2[C@H]1[C@@H]2C < C=C[C@@H]1POC[C@H]1C < C[C@@H]1C[C@H]1[C@H](C)P=O < C[C@H](C=O)[C@H]1P[C@H]1C
0.0, 1.9, 5.8, 9.6, 16.3, 23.6

C/C([SiH3])=N/C#CCl < CC1N=C=C(Cl)[SiH2]1 < C=C([SiH3])NC#CCl < CC(=[SiH2])N=C=CCl < CC#[N+]/[C-]=C(\[SiH3])Cl
0.0, 2.0, 3.7, 5.4, 15.0

CN(C)c1cnc(O)nc1N < CN(C)c1c[nH]c(=O)nc1N < CN(C)c1c[nH]c(=O)[nH]c1=N < CN(C)c1cnc(=O)[nH]c1N
0.0, 1.1, 2.1, 8.8

N#CCOC=S < C=C=NSC=O < C=C=NOC=S
0.0, 19.5, 57.1